Calculated reaction energies (gas phase, electronic energies; relative to separate molecules; products apart, ions in contact; closed-shell steps only; ±0.6 kcal/mol)

reaction, reaction energy (kcal/mol)
S=C=C1SCC=C1Cl -> C=C/C(Cl)=C1\SC1=S | 17.7
S=C=C1SCC=C1Cl -> S=C=C=C(Cl)/C=C\S | 20.4
S=C=C1SCC=C1Cl -> S=Cc1sccc1Cl | -25.3
S=C=C1SCC=C1Cl -> S=C=C=C(Cl)CC=S | 27.8
CCC(CC)=C(NN)C(C)=O -> C=C(CC)/C(NN)=C(/C)OC | 28.1
CN[C@@H]1N[C@@H]1C -> C[CH-]/[NH+]=C\NC | 26.3
CN[C@@H]1N[C@@H]1C -> CC/N=C/NC | -18.7
CSC(N)C=O -> C=S.N/C=C\O | 34.0
CSC(N)C=O -> CS[C@@H]1N[C@@H]1O | 20.4
CSC(N)C=O -> CS/C(N)=C\O | 5.9
CSC(N)C=O -> CSC=N.[C-]#[O+].[H][H] | 29.2
NN1PC1F.O=C1CNC1Cl -> [O-][C@@]1(NN2P[C@H]2F)C[NH2+][C@H]1Cl | 19.9
NN1PC1F.O=C1CNC1Cl -> NN1[C@@H](F)P1CN[C@@H](Cl)C=O | -26.5
C/N=N/CNC.S=C=C1NS1 -> C/N=N/C[NH2+]C.S=C=C=N[S-] | -14.4